Computed barriers and reaction energies (gas phase, no zero-point energy; relative to the pair in contact; products in contact; closed-shell steps only; from a machine-learned potential)

reactant: CC(=O)OCC(=O)[O:1][CH3:2].[Br-:3]
product: CC(=O)OCC(=O)[O-:1].[CH3:2][Br:3]
bonds: broken O1-C2; formed C2-Br3
reaction energy: 0.65 ± 0.03 eV
barrier: 2.74 ± 0.03 eV

reactant: CO[C:2](=O)[CH2:1]OC(C)=O.[Br-:3]
product: CC(=O)O[CH2:1][Br:3].CO[C-:2]=O
bonds: broken C1-C2; formed C1-Br3
reaction energy: 3.04 ± 0.04 eV
barrier: 3.24 ± 0.03 eV

* * *

reactant: COC(=O)[CH2:1][CH:2](F)[F:3].[Cl-:4]
product: CO/C([O-])=[CH:1]/[CH:2](F)[Cl:4].[FH:3]
bonds: broken C1-H5, C2-F3; formed C2-Cl4, F3-H5
reaction energy: 0.93 ± 0.03 eV
barrier: 1.88 ± 0.03 eV

reactant: COC(=O)[CH2:1][CH:2](F)[F:3].[Cl-]
product: COC(=O)/[CH:1]=[CH:2]/F.[Cl-].[FH:3]
bonds: broken C1-H4, C2-F3; formed F3-H4
reaction energy: 0.08 ± 0.03 eV
barrier: 2.23 ± 0.03 eV

reactant: O=C(CC(F)F)[O:1][CH3:2].[Cl-:3]
product: O=C(CC(F)F)[O-:1].[CH3:2][Cl:3]
bonds: broken O1-C2; formed C2-Cl3
reaction energy: 0.29 ± 0.03 eV
barrier: 2.76 ± 0.03 eV

reactant: CO[C:2](=O)[CH2:1]C(F)F.[Cl-:3]
product: CO[C-:2]=O.FC(F)[CH2:1][Cl:3]
bonds: broken C1-C2; formed C1-Cl3
reaction energy: 2.83 ± 0.03 eV
barrier: 4.52 ± 0.03 eV

* * *

reactant: NC(=O)COC(=O)[CH3:1].[Cl-:2]
product: NC(=O)COC([O-])=[CH2:1].[ClH:2]
bonds: broken C1-H3; formed H3-Cl2
reaction energy: 1.29 ± 0.03 eV
barrier: 1.42 ± 0.03 eV

reactant: CC(=O)[O:1][CH2:2]C(N)=O.[Cl-:3]
product: CC(=O)[O-:1].NC(=O)[CH2:2][Cl:3]
bonds: broken O1-C2; formed C2-Cl3
reaction energy: 0.09 ± 0.03 eV
barrier: 2.58 ± 0.03 eV

* * *

reactant: O=C(O)CCC(=O)[O:1][CH3:2].[Cl-:3]
product: O=C(O)CCC(=O)[O-:1].[CH3:2][Cl:3]
bonds: broken O1-C2; formed C2-Cl3
reaction energy: 1.00 ± 0.03 eV
barrier: 3.44 ± 0.03 eV

reactant: COC(=O)C[CH2:1][C:2](=O)O.[Cl-:3]
product: COC(=O)C[CH2:1][Cl:3].O=[C-:2]O
bonds: broken C1-C2; formed C1-Cl3
reaction energy: 3.24 ± 0.03 eV
barrier: 3.55 ± 0.03 eV

reactant: CO[C:2](=O)[CH2:1]C[C:3](=O)O.[Cl-:4]
product: CO[C:2](=O)[C:3]([O-])(O)C[CH2:1][Cl:4]
bonds: broken C1-C2; formed C1-Cl4, C2-C3
reaction energy: 2.44 ± 0.03 eV
barrier: 3.69 ± 0.03 eV

reactant: CO[C:2](=O)[CH2:1]CC(=O)O.[Cl-:3]
product: CO[C-:2]=O.O=C(O)C[CH2:1][Cl:3]
bonds: broken C1-C2; formed C1-Cl3
reaction energy: 3.29 ± 0.03 eV
barrier: 3.73 ± 0.03 eV

reactant: COC([CH2:1][CH2:3]C(=O)[OH:4])=[O:2].[Cl-:5]
product: COC(=[CH2:1])[OH:2].O=C([CH2:3][Cl:5])[O-:4]
bonds: broken C1-C3, O4-H6; formed O2-H6, C3-Cl5
reaction energy: 2.10 ± 0.03 eV
barrier: 4.24 ± 0.03 eV

reactant: COC(=O)[CH2:1][CH2:2]C(=O)O.[Cl-:3]
product: COC(=O)[CH2:1][Cl:3].[O-]C(O)=[CH2:2]
bonds: broken C1-C2; formed C1-Cl3
reaction energy: 2.68 ± 0.03 eV
barrier: 4.30 ± 0.03 eV

* * *

reactant: CC(=O)OC[CH:1](F)[F:2].[Cl-:3]
product: CC(=O)OC[CH:1](F)[Cl:3].[F-:2]
bonds: broken C1-F2; formed C1-Cl3
reaction energy: 1.22 ± 0.03 eV
barrier: 1.78 ± 0.03 eV

reactant: CC(=O)[O:1][CH2:2]C(F)F.[Cl-:3]
product: CC(=O)[O-:1].FC(F)[CH2:2][Cl:3]
bonds: broken O1-C2; formed C2-Cl3
reaction energy: 0.43 ± 0.03 eV
barrier: 2.76 ± 0.03 eV

* * *

reactant: C[O:3][C:2](=O)[CH2:1]C1CC1.[Cl-]
product: C[OH:3].O=[C:2]=[CH:1]C1CC1.[Cl-]
bonds: broken C1-H4, C2-O3; formed O3-H4
reaction energy: 1.09 ± 0.03 eV
barrier: 1.72 ± 0.03 eV

reactant: COC(=O)[CH2:1][CH:2]1[CH2:3][CH2:4]1.[Cl-:5]
product: COC([O-])=[CH2:1].[CH:2](=[CH2:3])[CH2:4][Cl:5]
bonds: broken C1-C2, C3-C4; formed C4-Cl5
reaction energy: 1.84 ± 0.03 eV
barrier: 2.79 ± 0.03 eV

reactant: COC(=O)C[CH:1]1C[CH2:2]1.[Cl-:3]
product: COC(=O)C[CH-:1]C[CH2:2][Cl:3]
bonds: broken C1-C2; formed C2-Cl3
reaction energy: 2.44 ± 0.03 eV
barrier: 3.19 ± 0.09 eV

reactant: COC(=O)C[CH:1]1C[CH2:2]1.[Cl-:3]
product: COC(=O)C[CH:1](C[CH2-:2])[Cl:3]
bonds: broken C1-C2; formed C1-Cl3
reaction energy: 2.34 ± 0.03 eV
barrier: 3.27 ± 0.09 eV

* * *

reactant: COC([CH2:1]CN)=[O:2].[Cl-]
product: CO/C(=[CH:1]/CN)[OH:2].[Cl-]
bonds: broken C1-H3; formed O2-H3
reaction energy: 0.74 ± 0.02 eV
barrier: 1.83 ± 0.02 eV

reactant: NCCC(=O)[O:1][CH3:2].[Cl-:3]
product: NCCC(=O)[O-:1].[CH3:2][Cl:3]
bonds: broken O1-C2; formed C2-Cl3
reaction energy: 0.50 ± 0.02 eV
barrier: 2.91 ± 0.02 eV

reactant: CO[C:1](=O)C[CH2:2][NH2:3].[Cl-:4]
product: CO[C:1]([O-])(C[CH2:2][Cl:4])[NH2:3]
bonds: broken C2-N3; formed C1-N3, C2-Cl4
reaction energy: 1.70 ± 0.02 eV
barrier: 2.97 ± 0.03 eV

reactant: CO[C:2](=O)[CH2:1]CN.[Cl-:3]
product: CO[C-:2]=O.NC[CH2:1][Cl:3]
bonds: broken C1-C2; formed C1-Cl3
reaction energy: 2.71 ± 0.02 eV
barrier: 3.14 ± 0.02 eV

reactant: CO[C:2](=O)[CH2:1][CH2:3]N.[Cl-:4]
product: CO[C-:2]=O.N[CH:3]=[CH2:1].[ClH:4]
bonds: broken C1-C2, C3-H5; formed H5-Cl4
reaction energy: 3.04 ± 0.03 eV
barrier: 3.92 ± 0.02 eV

* * *

reactant: CC(=O)[O:1][CH2:2]C#[CH:3].[Cl-:4]
product: C(=[CH2:2])=[CH:3][Cl:4].CC(=O)[O-:1]
bonds: broken O1-C2; formed C3-Cl4
reaction energy: 0.58 ± 0.03 eV
barrier: 1.30 ± 0.03 eV

reactant: CC(=O)OCC#[CH:1].[Cl-:2]
product: CC(=O)OC/[C-]=[CH:1]/[Cl:2]
bonds: formed C1-Cl2
reaction energy: 1.30 ± 0.03 eV
barrier: 1.39 ± 0.03 eV

reactant: C#C[CH2:2][O:1]C(C)=O.[Cl-:3]
product: C#C[CH2:2][Cl:3].CC(=O)[O-:1]
bonds: broken O1-C2; formed C2-Cl3
reaction energy: 0.54 ± 0.02 eV
barrier: 2.71 ± 0.03 eV

reactant: C#[C:2][CH2:1]OC(C)=O.[Cl-:3]
product: C#[C-:2].CC(=O)O[CH2:1][Cl:3]
bonds: broken C1-C2; formed C1-Cl3
reaction energy: 2.28 ± 0.03 eV
barrier: 2.72 ± 0.02 eV

* * *

reactant: CC(C)CC(=O)[O:1][CH3:2].[Cl-:3]
product: CC(C)CC(=O)[O-:1].[CH3:2][Cl:3]
bonds: broken O1-C2; formed C2-Cl3
reaction energy: 0.47 ± 0.03 eV
barrier: 2.87 ± 0.03 eV

reactant: CO[C:2](=O)[CH2:1]C(C)C.[Cl-:3]
product: CC(C)[CH2:1][Cl:3].CO[C-:2]=O
bonds: broken C1-C2; formed C1-Cl3
reaction energy: 2.74 ± 0.03 eV
barrier: 3.09 ± 0.03 eV

reactant: COC(=O)[CH2:1]C(C)[CH3:3].[Cl-:2]
product: CO/C([O-])=[CH:1]/C(C)[CH3:3].[ClH:2]
bonds: broken C1-H4, C3-H5; formed Cl2-H5, C3-H4
reaction energy: 2.07 ± 0.03 eV
barrier: 3.74 ± 0.03 eV

reactant: COC(=O)[CH2:1][CH:2](C)C.[Cl-:3]
product: COC([O-])=[CH2:1].C[CH:2](C)[Cl:3]
bonds: broken C1-C2; formed C2-Cl3
reaction energy: 1.94 ± 0.03 eV
barrier: 4.06 ± 0.03 eV

reactant: CO[C:1](=O)CC(C)[CH3:3].[Cl-:2]
product: CO[C@@H:1]([O-])C[C@H](C)[CH2:3][Cl:2]
bonds: broken C3-H4; formed C1-H4, Cl2-C3
reaction energy: 2.14 ± 0.03 eV
barrier: 4.22 ± 0.03 eV

* * *

reactant: CC(=O)[O:1][CH3:2].[Cl-:3]
product: CC(=O)[O-:1].[CH3:2][Cl:3]
bonds: broken O1-C2; formed C2-Cl3
reaction energy: 0.37 ± 0.02 eV
barrier: 2.75 ± 0.02 eV

reactant: CO[C:2](=O)[CH3:1].[Cl-:3]
product: CO[C-:2]=O.[CH3:1][Cl:3]
bonds: broken C1-C2; formed C1-Cl3
reaction energy: 2.71 ± 0.02 eV
barrier: 2.93 ± 0.02 eV

* * *

reactant: CC#CCC(=O)[O:1][CH3:2].[Cl-:3]
product: CC#CCC(=O)[O-:1].[CH3:2][Cl:3]
bonds: broken O1-C2; formed C2-Cl3
reaction energy: 0.26 ± 0.03 eV
barrier: 0.89 ± 0.03 eV

reactant: COC([CH2:1][C:3]#[C:4]C)=[O:2].[Cl-]
product: COc1[cH:1][cH:3][c:4](C)[o:2]1.[Cl-]
bonds: broken C1-H5; formed O2-C4, C3-H5
reaction energy: -0.47 ± 0.03 eV
barrier: 2.50 ± 0.03 eV

reactant: CC#[C:2][CH2:1]C(=O)OC.[Cl-:3]
product: CC#[C-:2].COC(=O)[CH2:1][Cl:3]
bonds: broken C1-C2; formed C1-Cl3
reaction energy: 2.43 ± 0.03 eV
barrier: 2.57 ± 0.03 eV

* * *

reactant: CC(=O)[O:1][CH2:2]c1ccccc1.[Cl-:3]
product: CC(=O)[O-:1].c1ccc([CH2:2][Cl:3])cc1
bonds: broken O1-C2; formed C2-Cl3
reaction energy: 0.52 ± 0.04 eV
barrier: 1.10 ± 0.04 eV